Computed reactions, easiest found (gas phase, no zero-point energy; relative to separate molecules; closed-shell steps only; ±0.9 kcal/mol)

reaction, reaction energy, barrier (kcal/mol)
C#CNCOC.COC1=NN(Cl)O1 -> C/C=C(/NCOC)N1C(=O)ON1Cl | -67.2 | 55.4